Calculated start, saddle point and product (gas phase, no zero-point energy; from a machine-learned potential, ±0.5 kcal/mol)

CC/C(=C/C=O)ONC → C=N.CCC(=O)CC=O

Start (Å)
C 0.777 -0.008 2.363
C 0.428 0.925 1.205
C 0.589 0.264 -0.125
C 1.469 0.663 -1.064
C 1.586 0.044 -2.380
O 2.405 0.393 -3.208
O -0.128 -0.874 -0.374
N -1.435 -0.836 0.238
C -2.377 -0.484 -0.818
H 1.806 -0.354 2.284
H 0.662 0.512 3.312
H 0.121 -0.875 2.369
H 1.073 1.802 1.212
H -0.600 1.269 1.313
H 2.128 1.491 -0.849
H 0.872 -0.762 -2.603
H -1.564 -1.813 0.476
H -2.275 -1.111 -1.704
H -2.220 0.555 -1.095
H -3.380 -0.588 -0.407

Saddle point (Å), 28.3 kcal/mol above the start
C 0.877 -0.051 2.676
C 0.515 0.799 1.467
C 0.580 0.026 0.175
C 0.814 0.682 -1.041
C 1.050 -0.057 -2.289
O 1.377 0.491 -3.321
O 0.241 -1.195 0.165
N -1.779 -1.145 -0.166
C -1.949 -0.226 -1.193
H 1.905 -0.404 2.610
H 0.771 0.527 3.591
H 0.226 -0.919 2.733
H 1.146 1.684 1.395
H -0.518 1.149 1.562
H 1.036 1.741 -1.064
H 0.923 -1.148 -2.230
H -1.544 -2.058 -0.544
H -2.066 -0.620 -2.202
H -0.973 0.414 -1.244
H -2.695 0.525 -0.937

Product (Å), -30.2 kcal/mol from the start
C 0.651 -0.429 2.546
C 0.798 0.603 1.446
C 0.918 -0.003 0.071
C 0.924 0.980 -1.082
C 1.529 0.425 -2.341
O 2.274 1.063 -3.046
O 0.973 -1.200 -0.113
N -2.034 -0.469 -0.484
C -3.178 -0.725 -0.976
H 1.510 -1.097 2.568
H 0.564 0.055 3.517
H -0.235 -1.039 2.385
H 1.680 1.231 1.599
H -0.054 1.286 1.418
H 1.412 1.916 -0.818
H 1.250 -0.608 -2.593
H -1.524 -1.329 -0.285
H -3.551 -1.733 -1.148
H -0.135 1.189 -1.272
H -3.831 0.098 -1.246

Bond lengths, start to saddle to product (Å; atoms in order): O7–N8 1.44, 2.05, 3.12; C9–H19 1.09, 1.17, 3.61; C4–H19 3.69, 1.82, 1.10


OC1CCNCO1 → O=CCCNCO

Start (Å)
O -1.425 0.989 1.545
C -0.256 0.302 1.179
C -0.682 -0.877 0.316
C 0.450 -1.271 -0.617
N 0.764 -0.138 -1.503
C 0.399 1.123 -0.905
O 0.649 1.147 0.499
H -1.165 1.723 2.106
H 0.289 -0.026 2.066
H -0.970 -1.711 0.952
H -1.560 -0.586 -0.260
H 1.319 -1.554 -0.016
H 0.166 -2.136 -1.216
H 1.754 -0.135 -1.701
H 0.986 1.922 -1.347
H -0.660 1.325 -1.073

Saddle point (Å), 44.2 kcal/mol above the start
O -1.261 0.931 1.845
C -0.354 0.110 1.371
C -0.740 -0.932 0.345
C 0.409 -1.230 -0.609
N 0.806 -0.029 -1.363
C 0.265 1.188 -0.871
O 0.463 1.313 0.563
H -0.462 1.726 1.136
H 0.435 -0.236 2.051
H -1.009 -1.838 0.887
H -1.629 -0.595 -0.184
H 1.257 -1.604 -0.028
H 0.117 -2.016 -1.303
H 1.810 0.038 -1.419
H 0.760 2.033 -1.338
H -0.807 1.241 -1.061

Product (Å), 7.0 kcal/mol from the start
O -1.678 0.590 1.746
C -0.868 -0.274 1.511
C -0.860 -1.133 0.276
C 0.478 -1.091 -0.458
N 0.564 0.047 -1.371
C 0.308 1.327 -0.796
O 1.118 1.548 0.364
H 0.649 2.146 0.950
H -0.058 -0.492 2.229
H -1.025 -2.158 0.619
H -1.683 -0.852 -0.378
H 1.284 -1.095 0.282
H 0.581 -1.991 -1.062
H 1.468 0.047 -1.823
H 0.525 2.082 -1.551
H -0.744 1.398 -0.517

Bond lengths, start to saddle to product (Å; atoms in order): O1–H8 0.96, 1.33, 2.91; C2–O7 1.41, 1.66, 2.93; O7–H8 2.49, 1.16, 0.96


C=CCC(Br)=C=O → O=C1C[C@H]2C[C@@]12Br

Start (Å)
C 1.097 -0.185 1.058
C 0.561 -0.678 -0.256
C 0.520 0.726 1.812
O 0.011 1.522 2.490
Br 2.756 -0.833 1.692
C -0.867 -0.264 -0.448
C -1.264 0.627 -1.354
H 0.640 -1.767 -0.262
H 1.178 -0.301 -1.073
H -1.592 -0.715 0.219
H -0.557 1.094 -2.027
H -2.303 0.903 -1.451

Saddle point (Å), 23.2 kcal/mol above the start
C 0.996 -0.099 0.588
C 0.655 -0.936 -0.615
C 0.080 0.900 0.865
O -0.225 1.709 1.687
Br 2.551 -0.332 1.613
C -0.785 -0.671 -0.372
C -1.121 0.670 -0.543
H 0.953 -1.970 -0.470
H 1.030 -0.563 -1.569
H -1.378 -1.358 0.215
H -0.652 1.220 -1.348
H -2.068 1.050 -0.187

Product (Å), -1.4 kcal/mol from the start
C 0.724 -0.183 0.600
C 0.814 -0.790 -0.779
C 0.079 1.167 0.526
O 0.302 2.216 1.052
Br 1.754 -0.808 2.048
C -0.512 -0.777 -0.107
C -1.128 0.612 -0.264
H 1.338 -1.735 -0.786
H 0.996 -0.153 -1.636
H -1.033 -1.672 0.186
H -1.258 0.970 -1.283
H -2.039 0.771 0.310

Changing bonds at start, saddle and product (Å; atoms numbered as listed): C1–C6 2.48, 2.10, 1.54; C3–C7 3.63, 1.87, 1.55